Addition, calculated barrier and reaction energy (electronic energies, gas phase; relative to separate molecules; machine-learned potential, ±0.6 kcal/mol)

(barrier, reaction energy; kcal/mol)
- C=CC.FC#CS → CC(C)SC#CF: 38.4, -26.9
- C=CC(=C)C.O=C(O)CF → C=C(C)C(C)OC(=O)CF: 32.6, -14.2
- O=C1N=CC1O.O=CC1(F)NO1 → O=C1C(O)=CN1[C@H](O)[C@]1(F)NO1: 25.1, -18.4
- C1=CCC=C1.COCC(=O)O → CO/C=C(/O)OC1CC=CC1: 51.0, 16.0
- O.O=C(O)Cc1ccccc1 → OC(O)(O)Cc1ccccc1: 40.9, 0.9
- C#N.O=C(O)CC1CC1 → N=COC(=O)CC1CC1: 22.9, -3.4